Loss of hydrogen chloride, calculated (electronic energies, gas phase; products apart; closed-shell steps only; from a machine-learned potential)

(barrier, reaction energy; eV)
- N[C@]1(F)OC(O)=C[C@@H]1Cl → Cl.N=C(F)/C=C\C(=O)O: 0.85 ± 0.03, +0.21 ± 0.03
- C/C=N/P(C)NCCl → C=NP(C)/N=C/C.Cl: 1.32 ± 0.03, +0.96 ± 0.02
- CO/C(=N/NS)C(F)(S)Cl → COC(/N=N/S)=C(\F)S.Cl: 1.42 ± 0.03, +0.67 ± 0.03
- C=C[C@](C=O)(SC)[C@](C)(O)Cl → C=CC(C=O)(SC)C(=C)O.Cl: 1.62 ± 0.03, +0.87 ± 0.03
- C=CN[C@H](C)[C@@H](O)Cl → C=CNC(C)C=O.Cl: 1.67 ± 0.03, +0.66 ± 0.02
- N/C(Cl)=C1/CCCCC1N → Cl.N=C=C1CCCCC1N: 1.82 ± 0.03, +1.00 ± 0.03
- ClCC1C=N1 → Cl.[C-]#[N+]C=C: 2.05 ± 0.02, -0.14 ± 0.02
- CC(C)(Cl)CP → CC(C)=CP.Cl: 2.16 ± 0.02, +0.84 ± 0.02
- CC(C)(Cl)CP → CC1(C)CP1.Cl: 2.18 ± 0.02, +0.70 ± 0.02
- CC(Cl)CC(=O)N=C=C=O → C=CCC(=O)N=C=C=O.Cl: 2.40 ± 0.04, +0.96 ± 0.03
- C[C@H](Cl)[C@@H]1C/C(=C/O)C=N1 → C/C=C1\C/C(=C/O)C=N1.Cl: 2.45 ± 0.03, +0.64 ± 0.03
- C=C(Cl)C(=C\C)/C(C)=N/C → C#CC(=C\C)/C(C)=N/C.Cl: 2.65 ± 0.03, +1.21 ± 0.03